Computed activation energies (gas phase, electronic energies; closed-shell steps only)

N#CCC1([O-])C=CC(=O)C=C1c1cccs1
- N#CCC1C=C([O-])C=C(c2cccs2)C1=O: barrier 14.8 ± 1.2 kcal/mol
- N#CCC(=O)/C=C\C(=O)C=C=C=C/C=C\[S-]: barrier 67.1 ± 1.1 kcal/mol
- N#C[C@H]1C(c2cccs2)=CC(=O)C=C[C@@H]1[O-]: barrier 91.4 ± 1.1 kcal/mol

---

C[C@H](O)[C@H](O)CO
- CC(O)/C=C\O.O: barrier 73.4 ± 0.3 kcal/mol
- C=CC(O)CO.O: barrier 74.6 ± 0.3 kcal/mol
- C/C=C(\O)CO.O: barrier 75.5 ± 0.3 kcal/mol
- C=C(O)C(C)O.O: barrier 77.6 ± 0.3 kcal/mol
- CC(=O)C(O)CO.[H][H]: barrier 93.0 ± 0.3 kcal/mol
- CCO.O=CCO: barrier 99.6 ± 0.3 kcal/mol